Computed activation energies (gas phase, electronic energies; relative to separate molecules; from a machine-learned potential)

{"reactant": "N[C@@]1(O)C(=O)[C@H]1F", "reactions_kj_mol": [{"product": "[NH2+]=C(O)/C([O-])=C/F", "barrier": 24, "error": 2, "type": "ring opening"}, {"product": "NC(=O)/C(O)=C\\F", "barrier": 47, "error": 2}, {"product": "[NH2+]=C(O)/C([O-])=C\\F", "barrier": 48, "error": 2, "type": "ring opening"}, {"product": "N/C(O)=C\\C(=O)F", "barrier": 92, "error": 2}]}

{"reactant": "C=C(Cl)C1NCNCS1", "reactions_kj_mol": [{"product": "C=C(Cl)/C=N/CNCS", "barrier": 179, "error": 9}, {"product": "C=NCNC(S)C(=C)Cl", "barrier": 189, "error": 3}, {"product": "C=C(Cl)CNCNC=S", "barrier": 212, "error": 9}, {"product": "C=C(Cl)/C=N\\CNCS", "barrier": 220, "error": 9}, {"product": "C=NCSC(N)C(=C)Cl", "barrier": 237, "error": 3}, {"product": "C/C(Cl)=C/NCNC=S", "barrier": 239, "error": 3}, {"product": "C=NC(SCN)C(=C)Cl", "barrier": 245, "error": 3}, {"product": "C#CC1NCNCS1.Cl", "barrier": 318, "error": 3, "type": "loss of hydrogen chloride"}, {"product": "C[C@@]1(Cl)[C@@H]2SCNCN21", "barrier": 328, "error": 3}]}

{"reactant": "C=CC(Br)/[S+]=C\\C=[B-](O)O", "reactions_kj_mol": [{"product": "OB(O)C(C=S)C/C=C/Br", "barrier": 152, "error": 3, "type": "[3,3] sigmatropic shift"}]}

{"reactant": "CC#CC(CC)(OC)OC", "reactions_kj_mol": [{"product": "C=O.CC=C=C(CC)OC", "barrier": 191, "error": 2, "type": "loss of formaldehyde"}, {"product": "CCC(=C=C(C)OC)OC", "barrier": 245, "error": 2, "type": "[1,3] shift of a group"}, {"product": "C=C.CC=C=C(OC)OC", "barrier": 261, "error": 2, "type": "loss of ethylene"}, {"product": "C=C=C=C(CC)OC.CO", "barrier": 284, "error": 2, "type": "loss of methanol"}, {"product": "COC1(OC)C=C(C)CC1", "barrier": 330, "error": 2}]}

{"reactant": "CC(F)OC(Cl)=C(Cl)Cl", "reactions_kj_mol": [{"product": "C=CF.O=C(Cl)C(Cl)Cl", "barrier": 195, "error": 3}, {"product": "C=COC(Cl)=C(Cl)Cl.F", "barrier": 261, "error": 3, "type": "loss of hydrogen fluoride"}, {"product": "C=CF.OC(Cl)=C(Cl)Cl", "barrier": 271, "error": 3}, {"product": "CC(F)C(Cl)(Cl)C(=O)Cl", "barrier": 293, "error": 3, "type": "[1,3] shift of a group"}, {"product": "CC=O.FC(Cl)=C(Cl)Cl", "barrier": 336, "error": 3, "type": "loss of acetaldehyde"}, {"product": "F[C@@H]1C[C@](Cl)(C(Cl)Cl)O1", "barrier": 435, "error": 3}]}

{"reactant": "CC1=COSC1.C[SiH2]C#CO", "reactions_kj_mol": [{"product": "C[SiH2]C(=C=O)[C@@H]1OSC[C@H]1C", "barrier": 52, "error": 3, "type": "addition"}, {"product": "C[SiH2]C(=C=O)C1(C)COSC1", "barrier": 88, "error": 3, "type": "addition"}, {"product": "C[SiH2]C#CO[C@@H]1OSC[C@H]1C", "barrier": 107, "error": 3, "type": "addition"}, {"product": "C[SiH2]C#COC1(C)COSC1", "barrier": 164, "error": 3, "type": "addition"}]}